Easiest reactions found, calculated (gas phase, no zero-point energy; reactants and products apart; closed-shell steps only; ±0.6 kcal/mol)

**CCC(O)/C=C(\C)F**

| product | reaction energy (kcal/mol) | barrier (kcal/mol) | kind |
|---|---|---|---|
| C=C(F)/C=C/CC.O | 11.1 | 61.7 | loss of water |
| C=C.CC(F)/C=C/O | 25.7 | 65.1 | loss of ethylene |
| C/C=C/C=C(\C)F.O | 8.4 | 68.1 | loss of water |
| C=C=CC(O)CC.F | 27.3 | 74.7 | loss of hydrogen fluoride |
| C=C(F)/C=C/O.CC | 19.8 | 79.0 | loss of ethane |
| C=C(C)F.CCC=O | 13.2 | 79.7 |  |

* * *

**COC(=S)OC=O**

| product | reaction energy (kcal/mol) | barrier (kcal/mol) | kind |
|---|---|---|---|
| COC(=O)SC=O | -11.5 | 15.5 | [1,3] shift of a group |
| COC=O.O=C=S | -21.1 | 34.9 |  |
| COC(O)=S.[C-]#[O+] | -4.0 | 51.0 | loss of carbon monoxide |
| CSC(=O)OC=O | -19.9 | 51.9 | [1,3] shift of a group |

* * *

**CC(=O)CC#N.N#CC1NS1**

| product | reaction energy (kcal/mol) | barrier (kcal/mol) | kind |
|---|---|---|---|
| C=C(CC#N)OC(=N)C1NS1 | 1.7 | 36.5 | addition |
| CC(O)(CC#N)N=C=C1NS1 | 22.1 | 41.5 | addition |
| CC(=O)C[C]NC1(C#N)NS1 | 34.2 | 76.3 | addition |

* * *

**C/C=C1C=C(/C=C/NC)S\1**

| product | reaction energy (kcal/mol) | barrier (kcal/mol) | kind |
|---|---|---|---|
| CC=C=CC(=S)/C=C/NC | 8.0 | 30.9 | ring opening |
| C/C=C1\C=C=CC(NC)S1 | 26.7 | 48.1 | [1,3] shift of a group |
| C=CC1=CC(/C=C/NC)S1 | 5.8 | 88.5 | [1,5] hydrogen shift |

* * *

**C=C(O)/C(O)=C\N**

| product | reaction energy (kcal/mol) | barrier (kcal/mol) | kind |
|---|---|---|---|
| C/C(O)=C(/O)C=N | -13.5 | 24.5 | [1,5] hydrogen shift |
| CC(=O)/C(O)=C\N | -16.1 | 50.0 | [1,3] hydrogen shift |
| NC1CC(O)=C1O | 8.6 | 50.9 | ring closure (ring of 4) |
| C=C(O)C(=O)CN | -9.4 | 62.0 | [1,3] hydrogen shift |

* * *

**C[C@H]1ON(C)[C@@H](C)C1=O**

| product | reaction energy (kcal/mol) | barrier (kcal/mol) | kind |
|---|---|---|---|
| C=N[C@@H](C)C(=O)[C@@H](C)O | -22.9 | 58.1 |  |
| C/N=C(\C)C(=O)C(C)O | -27.8 | 69.9 |  |
| C=CC(=O)C(C)ONC | 17.8 | 73.5 |  |
| CC1=C(O)C(C)N(C)O1 | 13.3 | 76.5 |  |
| C=CN(C)OC(C)C=O | 25.3 | 81.6 |  |
| CC1=C(O)C(C)ON1C | 13.1 | 83.0 | [1,3] hydrogen shift |

* * *

**C=C(CC(CC)CO)SC**

| product | reaction energy (kcal/mol) | barrier (kcal/mol) | kind |
|---|---|---|---|
| CC[C@H]1CO[C@](C)(SC)C1 | -12.7 | 54.3 |  |
| C/C=C/CO.C=C(C)SC | 22.7 | 60.4 |  |
| C=C(CCCC)SC.C=O | 22.4 | 96.0 | loss of formaldehyde |
| CS[C@H]1C[C@@H](CO)[C@H](C)C1 | -14.5 | 105.6 |  |

* * *

**COC(O)SC.N=C[SiH2]CBr**

| product | reaction energy (kcal/mol) | barrier (kcal/mol) | kind |
|---|---|---|---|
| CO[C@H](O[Si@@H](C=N)CBr)SC.[H][H] | -19.9 | 34.9 |  |
| C=N.COC(O[SiH2]CBr)SC | -23.9 | 41.9 |  |